Computed reactions, easiest found (gas phase, no zero-point energy; products apart; closed-shell steps only)

reaction, barrier, reaction energy (kcal/mol)
CCC(C)(CC)C(C)(C)ON >> CCC(C)(CC)C(C)=O.CN  71.5 ± 2.1  -29.2 ± 0.8
O[C@@H]1ON=C[C@H](F)O1 >> O=CO/N=C\C(O)F  43.5 ± 0.6  -4.4 ± 0.6
O[C@@H]1ON=C[C@H](F)O1 >> O=COC(F)/C=N\O  46.5 ± 0.6  -5.4 ± 0.6
O[C@@H]1ON=C[C@H](F)O1 >> N=CC(F)OC(=O)O  59.9 ± 2.1  -48.5 ± 0.6
C=C1O[C@@H]2C[C@H]1C=N2 >> O=C1C[C@@H]2N=CC[C@H]12  31.9 ± 0.6  -9.2 ± 0.6
C=C1O[C@@H]2C[C@H]1C=N2 >> C1=CN=CC1.C=C=O  32.0 ± 0.6  14.9 ± 0.6
C=C1O[C@@H]2C[C@H]1C=N2 >> [C-]#[N+]C1CCC(=C)O1  67.6 ± 0.6  7.1 ± 0.6
C=C1O[C@@H]2C[C@H]1C=N2 >> C#C[C@@H]1C=N[C@H](O)C1  92.5 ± 0.6  15.3 ± 0.6